Easiest reactions found, calculated (gas phase, no zero-point energy; products apart; closed-shell steps only)

**CC(F)([SiH3])C[SiH3]**
1. C=C(C)[SiH3].F[SiH3]; ΔE = -22.0 ± 0.4 kcal/mol; Ea = 26.7 ± 0.4 kcal/mol
2. CC(C[SiH3])[SiH2]F; ΔE = -51.8 ± 0.4 kcal/mol; Ea = 28.8 ± 0.5 kcal/mol
3. CC(=[SiH2])C[SiH3].F; ΔE = 28.3 ± 0.4 kcal/mol; Ea = 64.9 ± 0.4 kcal/mol  (loss of hydrogen fluoride)
4. FC1([SiH3])C[SiH2]C1.[H][H]; ΔE = 30.1 ± 0.4 kcal/mol; Ea = 84.5 ± 0.4 kcal/mol  (loss of hydrogen)


**CC(=O)CCC(=O)c1ccc(N)cc1**
1. CC(=O)CCC(=O)C1=CCC(=N)C=C1; ΔE = 29.9 ± 1.0 kcal/mol; Ea = 93.2 ± 2.2 kcal/mol


**O=CCCC(=O)Oc1ccccc1**
1. O=C1CCC(Oc2ccccc2)O1; ΔE = -5.7 ± 0.5 kcal/mol; Ea = 52.3 ± 0.6 kcal/mol
2. O=CCCC(=O)C1C=CC=CC1=O; ΔE = 26.7 ± 0.6 kcal/mol; Ea = 66.2 ± 0.6 kcal/mol  (shift of a group)
3. O=C1CC=COC2(C=CC=CC2)O1; ΔE = 34.8 ± 0.5 kcal/mol; Ea = 66.5 ± 0.5 kcal/mol


**C[C@@H]1CC[Si@@H](C)[C@H]1F**
1. C[C@@H]1CC[Si@@](C)(F)C1; ΔE = -59.3 ± 0.6 kcal/mol; Ea = 45.6 ± 0.6 kcal/mol
2. CC1=C[SiH](C)CC1.F; ΔE = 3.2 ± 0.6 kcal/mol; Ea = 52.8 ± 0.6 kcal/mol  (loss of hydrogen fluoride)
3. C/[SiH]=C/CC(C)CF; ΔE = 38.7 ± 0.6 kcal/mol; Ea = 99.8 ± 0.6 kcal/mol
4. CCC(C)/C(F)=[SiH]\C; ΔE = 43.1 ± 0.6 kcal/mol; Ea = 101.8 ± 0.6 kcal/mol